Calculated reactions and barriers (electronic energies, gas phase; products apart; closed-shell steps only; from a machine-learned potential)

reactant: CO/[C:1](CN)=N/[CH2:2][C:3]#[N:4]
product: CO[C:1]1(CN)N=[CH:2][CH:3]=[N:4]1
bonds: broken C2–H5; formed C1–N4, C3–H5
barrier: 3.28 ± 0.03 eV
reaction energy: 0.26 ± 0.03 eV

reactant: CO/C([CH2:1]N)=[N:2]/C[C:3]#[N:4]
product: CO/C(=[CH:1]/N)[N:2]1C[C:3]1=[NH:4]
bonds: broken C1–H5; formed N2–C3, N4–H5
barrier: 3.37 ± 0.03 eV
reaction energy: 1.93 ± 0.03 eV

reactant: CO/[C:2](=N/CC#N)[CH2:1][NH2:3]
product: CO/[CH:2]=N/CC#N.[CH2:1]=[NH:3]
bonds: broken C1–C2, N3–H4; formed C2–H4
barrier: 3.37 ± 0.03 eV
reaction energy: 1.04 ± 0.03 eV

reactant: CO/C(=N/C[C:2]#[N:3])[CH2:1]N
product: COC1=NC[C:2](=[NH:3])[CH:1]1N
bonds: broken C1–H4; formed C1–C2, N3–H4
barrier: 3.91 ± 0.03 eV
reaction energy: -0.19 ± 0.03 eV

reactant: N#CC/[N:4]=[C:1](\CN)[O:2][CH3:3]
product: N#CC[NH:4][C:1]CN.[O:2]=[CH2:3]
bonds: broken C1–O2, C3–H5; formed N4–H5
barrier: 3.91 ± 0.03 eV
reaction energy: 2.40 ± 0.03 eV

reactant: C=CC/[N:2]=C(\OC)[CH2:1]C(F)(F)F
product: C=CC[NH:2]/C(OC)=[CH:1]\C(F)(F)F
bonds: broken C1–H3; formed N2–H3
barrier: 2.63 ± 0.04 eV
reaction energy: 0.14 ± 0.04 eV

reactant: C=C[CH2:3]/N=C(/CC(F)(F)F)[O:1][CH3:2]
product: C=C/[CH:3]=N/C(CC(F)(F)F)=[O:1].[CH4:2]
bonds: broken O1–C2, C3–H4; formed C2–H4
barrier: 2.84 ± 0.04 eV
reaction energy: -0.37 ± 0.04 eV

reactant: OB(O)C/N=[C:1](/Cc1ccc(Cl)cc1)[O:2][CH3:3]
product: OB(O)C/N=[CH:1]/Cc1ccc(Cl)cc1.[O:2]=[CH2:3]
bonds: broken C1–O2, C3–H4; formed C1–H4
barrier: 3.55 ± 0.05 eV
reaction energy: 0.69 ± 0.05 eV

reactant: CO/C(=N/[CH2:2][O:3]C(F)(F)F)[CH2:1]C1CCC1
product: CO/C(N=[CH2:2])=[CH:1]\C1CCC1.FC(F)(F)[OH:3]
bonds: broken C1–H4, C2–O3; formed O3–H4
barrier: 1.97 ± 0.05 eV
reaction energy: 1.11 ± 0.05 eV

reactant: CO/C(C[CH:1]1[CH2:2][CH2:3][CH2:4]1)=N/COC(F)(F)F
product: CO/C(C[CH:1]=[CH2:4])=N/COC(F)(F)F.[CH2:2]=[CH2:3]
bonds: broken C1–C2, C3–C4
barrier: 2.93 ± 0.10 eV
reaction energy: 0.98 ± 0.05 eV

reactant: C#CCC/C(=N/[CH2:3]P(C)C)[O:1][CH3:2]
product: C#CCCC(/N=[CH:3]\P(C)C)=[O:1].[CH4:2]
bonds: broken O1–C2, C3–H4; formed C2–H4
barrier: 2.92 ± 0.04 eV
reaction energy: -0.15 ± 0.04 eV

reactant: C#CCC/C(=N/[CH2:3]P(C)C)[O:1][CH3:2]
product: C#CCCC(/N=[CH:3]/P(C)C)=[O:1].[CH4:2]
bonds: broken O1–C2, C3–H4; formed C2–H4
barrier: 2.92 ± 0.04 eV
reaction energy: -0.19 ± 0.04 eV

reactant: CO/C(C)=N/Cc1ccc([NH2:2])[cH:1]c1
product: CO/C(C)=N/CC1=C[CH2:1]C(=[NH:2])C=C1
bonds: broken N2–H3; formed C1–H3
barrier: 3.53 ± 0.04 eV
reaction energy: 1.13 ± 0.04 eV

reactant: CO/C(C)=N/C[CH:1]1O[CH2:2]1
product: CO/C(C)=N/C/[CH:1]=[O+]\[CH2-:2]
bonds: broken C1–C2
barrier: 2.67 ± 0.09 eV
reaction energy: 2.01 ± 0.03 eV

reactant: CO/C(C)=N/[CH2:1][CH:2]1C[O:3]1
product: CO/C(C)=N/[CH:1]=[CH:2]\C[OH:3]
bonds: broken C1–H4, C2–O3; formed O3–H4
barrier: 2.72 ± 0.03 eV
reaction energy: -0.67 ± 0.03 eV

reactant: CO/[C:1](C)=N/[CH2:2][CH:3]1[CH2:4][O:5]1
product: CO[C:1](C)(N=[CH2:2])[CH2:4][CH:3]=[O:5]
bonds: broken C2–C3, C4–O5; formed C1–C4
barrier: 2.89 ± 0.09 eV
reaction energy: -0.36 ± 0.03 eV

reactant: CO/C([CH3:1])=[N:2]\C[CH:3]=[O:4]
product: COC(=[CH2:1])[N:2]1C[CH:3]1[OH:4]
bonds: broken C1–H5; formed N2–C3, O4–H5
barrier: 2.11 ± 0.02 eV
reaction energy: 1.17 ± 0.02 eV

reactant: CO/[C:1](C)=N\[CH2:2][CH:3]=[O:4]
product: CO[C:1]1(C)N=[CH:2][CH2:3][O:4]1
bonds: broken C2–H5; formed C1–O4, C3–H5
barrier: 2.40 ± 0.02 eV
reaction energy: -0.25 ± 0.02 eV

reactant: CO/C([CH3:1])=[N:2]\CC=O
product: COC(=[CH2:1])[NH:2]CC=O
bonds: broken C1–H3; formed N2–H3
barrier: 2.81 ± 0.03 eV
reaction energy: 0.28 ± 0.02 eV

reactant: C/C(=N/[CH2:3]C=O)[O:1][CH3:2]
product: CC(/N=[CH:3]/C=O)=[O:1].[CH4:2]
bonds: broken O1–C2, C3–H4; formed C2–H4
barrier: 3.15 ± 0.03 eV
reaction energy: -0.03 ± 0.02 eV

reactant: C[O:3]/[C:2](=N\CC=O)[CH3:1]
product: C[OH:3].O=CCN=[C:2]=[CH2:1]
bonds: broken C1–H4, C2–O3; formed O3–H4
barrier: 3.18 ± 0.02 eV
reaction energy: 1.55 ± 0.02 eV